Computed activation energies (gas phase, electronic energies; relative to separate molecules; closed-shell steps only)

# C=C(O)C(=S)C(N)(CF)SC
→ CSC(N)(CF)C1=C(O)CS1: barrier 33.7 ± 2.1 kcal/mol  (ring closure (ring of 4))
→ C=C(O)/C(S)=C(\N)CF.C=S: barrier 34.2 ± 0.8 kcal/mol
→ CSC(N)(CF)C(=S)C(C)=O: barrier 61.6 ± 0.8 kcal/mol  ([1,3] hydrogen shift)
→ C/C(O)=C1\SCSC1(N)CF: barrier 62.0 ± 1.0 kcal/mol
→ CS[C@]1(CF)N[C@@](C)(O)C1=S: barrier 62.7 ± 2.1 kcal/mol

* * *

# CSC(=O)CCl.NC1=CCNO1
→ CS[C@H](CCl)O[C@H]1CNOC1=N: barrier 48.0 ± 0.9 kcal/mol  (addition)
→ CS/C(=C/Cl)O[C@H]1CNO[C@@H]1N: barrier 55.2 ± 0.8 kcal/mol  (addition)

* * *

# O=C/C=C\O.S=C1CCCS1
→ O[C@H]1C=CO[C@@]2(CCCS2)S1: barrier 14.0 ± 0.8 kcal/mol  ([4+2] cycloaddition)
→ O/C=C\C(O)SC1=CCCS1: barrier 18.9 ± 0.8 kcal/mol  (addition)
→ O=CCC(O)SC1=CCCS1: barrier 24.1 ± 0.8 kcal/mol  (addition)
→ O=CC(CO)SC1=CCCS1: barrier 30.4 ± 0.8 kcal/mol  (addition)
→ O=C=C[C@H](O)S[C@H]1CCCS1: barrier 37.7 ± 0.8 kcal/mol  (addition)
→ O/C=C\[C@H](O)[C@@H]1CSC(=S)C1: barrier 51.0 ± 0.8 kcal/mol  (addition)
→ O/C=C\[C@H](O)[C@H]1CCC(=S)S1: barrier 53.6 ± 0.8 kcal/mol  (addition)

* * *

# C=C(NC)[C@]1(O)NS[Si@H]1C
→ C=C(NC)C(=O)[SiH](C)SN: barrier 43.3 ± 2.1 kcal/mol

* * *

# C=CC(N)(N)C(=C)CC
→ C=CC(=N)C(=C)CC.N: barrier 57.0 ± 0.6 kcal/mol  (loss of ammonia)
→ C=C=CC.CC=C(N)N: barrier 66.5 ± 0.6 kcal/mol
→ C=C[C@]1(N)N[C@]1(C)CC: barrier 74.4 ± 0.6 kcal/mol
→ CCC1=CCCC1(N)N: barrier 104.5 ± 0.7 kcal/mol

* * *

# CNN[C@]1(/C(C)=C/Cl)C[C@@H]1C
→ CN/N=C(\C(C)=C\Cl)C(C)C: barrier 85.8 ± 0.8 kcal/mol
→ C/C=C\Cl.CN/N=C1/CC1C: barrier 107.4 ± 0.8 kcal/mol

* * *

# CC1=NC=CC1(C)N=C=O
→ CC1=CC=NC1(C)N=C=O: barrier 36.5 ± 0.7 kcal/mol  ([1,5] shift of a group)
→ CC1(C)N=CC=C1N=C=O: barrier 37.8 ± 0.7 kcal/mol  ([1,5] shift of a group)
→ CC1=C(N=C=O)C(C)C=N1: barrier 46.3 ± 0.7 kcal/mol  ([1,5] shift of a group)
→ CC1=C(C)C(N=C=O)C=N1: barrier 54.8 ± 0.7 kcal/mol  ([1,5] shift of a group)
→ C[C@H]1N=C[C@@H]2C[C@]12N=C=O: barrier 72.5 ± 0.8 kcal/mol
→ C=C=N/C=C\C(C)=N\C=O: barrier 79.5 ± 0.7 kcal/mol

* * *

# C=C(C)/C(C)=C(/Br)SC
→ C=C(C)C(=C)C(Br)SC: barrier 80.0 ± 0.7 kcal/mol  ([1,3] hydrogen shift)
→ CC1=C(C)C(Br)SCC1: barrier 81.7 ± 2.1 kcal/mol